Computed reactant, transition state and product (electronic energies, gas phase; ±2 kJ/mol)

C[C@@H]1CCC[C@@]1(F)Cl → CC1=C(F)CCC1.Cl (loss of hydrogen chloride)

18
reactant, positions in Å
C -0.56 0.19 -2.05
C -0.26 0.46 -0.59
C 1.21 0.32 -0.19
C 1.21 0.12 1.35
C -0.24 -0.26 1.72
C -0.91 -0.51 0.38
F -0.64 -1.80 -0.02
Cl -2.68 -0.36 0.44
H -0.07 0.93 -2.68
H -0.19 -0.79 -2.34
H -1.63 0.23 -2.25
H -0.62 1.45 -0.31
H 1.64 -0.55 -0.68
H 1.80 1.19 -0.49
H 1.91 -0.66 1.64
H 1.50 1.03 1.86
H -0.76 0.57 2.21
H -0.33 -1.14 2.35

18
transition state, 212 kJ/mol above the reactant
C 0.52 -0.35 2.10
C 0.21 0.07 0.69
C -1.21 0.42 0.22
C -1.06 0.54 -1.31
C 0.00 -0.51 -1.66
C 0.79 -0.59 -0.42
F 1.84 -1.32 -0.33
Cl 2.15 1.75 -0.89
H 0.23 0.44 2.79
H 1.58 -0.54 2.22
H -0.03 -1.25 2.37
H 0.87 1.01 0.38
H -1.57 1.34 0.68
H -1.90 -0.39 0.49
H -0.66 1.52 -1.56
H -1.99 0.38 -1.84
H -0.45 -1.50 -1.76
H 0.61 -0.31 -2.54

18
product, 60 kJ/mol relative to the reactant
C 0.53 -0.38 2.09
C 0.10 -0.28 0.67
C -1.21 0.33 0.23
C -1.11 0.37 -1.31
C -0.00 -0.63 -1.70
C 0.71 -0.79 -0.40
F 1.87 -1.47 -0.36
Cl 1.81 2.65 -0.24
H 0.59 0.61 2.55
H 1.50 -0.86 2.18
H -0.20 -0.95 2.67
H 1.38 1.44 -0.06
H -1.36 1.32 0.65
H -2.04 -0.29 0.57
H -0.81 1.37 -1.62
H -2.06 0.15 -1.79
H -0.40 -1.60 -2.03
H 0.65 -0.26 -2.48

Changing bonds at start, saddle and product (Å; atoms numbered as listed): C2–H12 1.09, 1.19, 2.27; C6–Cl8 1.78, 2.74, 3.61; Cl8–H12 2.84, 1.95, 1.29